Isomers, calculated energies in kcal/mol (gas phase, no zero-point energy; best shapes found; ±0.6 kcal/mol)

C=C(C)C(CC)CCON < C=CCC(CC)CCON < CCC(CCON)C1CC1
0.0, 3.2, 7.8

C/N=C(\C)C=C=NC#N < CNC(C)=C=C=NC#N < C/N=C(/C)C#CNC#N < C=C(C#CNC#N)NC
0.0, 1.1, 12.2, 17.0